Isomers by computed energy, kJ/mol (gas phase, no zero-point energy; best shapes found; ±3 kJ/mol)

isomer,energy
CC(C)(O)CC(=O)CS,0
CC(C)(O)C/C(O)=C\S,36
CC1(C)CC(O)(CS)O1,49

---

isomer,energy
CC(=O)[C@H](F)[C@H](Br)CN,0
CC(O)(F)/C=C(/Br)CN,15
C=C(F)[C@@H](O)[C@H](Br)CN,57
C[C@@]1(F)O[C@H]1[C@H](Br)CN,76